Lowest calculated barriers found (gas phase, electronic energies; products apart; machine-learned potential, ±0.6 kcal/mol)

Reactant: BCC(O)C(C)=C=C
Product: CC1=C(C)C(O)CB1
Barrier: 20.9 kcal/mol
Reaction energy: -40.9 kcal/mol

Reactant: BCC(O)C(C)=C=C
Product: B/C=C/C(C)=C=C.O
Barrier: 56.5 kcal/mol
Reaction energy: 8.8 kcal/mol